[R]CN=C=O with silane (addition): calculated barriers against R (gas phase, electronic energies; relative to separate molecules; lowest routes found; from a machine-learned potential)

R = aminomethyl: NCCN=C=O.[SiH4] → NCC/N=C/O[SiH3]

barrier, reaction energy (eV)
- cyanomethyl  1.54 ± 0.03  -1.40 ± 0.02
- cyano  1.60 ± 0.02  -1.43 ± 0.02
- trifluoromethyl  1.60 ± 0.03  -1.40 ± 0.03
- 4-(trifluoromethyl)phenyl  1.61 ± 0.05  -1.36 ± 0.05
- dimethylphosphino  1.62 ± 0.03  -1.33 ± 0.02
- mercapto  1.63 ± 0.02  -1.34 ± 0.02
- aminomethyl  1.63 ± 0.02  -1.28 ± 0.02
- trifluoromethoxy  1.64 ± 0.03  -1.42 ± 0.03
- chloromethyl  1.64 ± 0.02  -1.35 ± 0.02
- isopropenyl  1.64 ± 0.03  -1.32 ± 0.02
- 4-pyridyl  1.65 ± 0.03  -1.36 ± 0.03
- fluoro  1.65 ± 0.02  -1.42 ± 0.02
- oxiranyl  1.67 ± 0.03  -1.31 ± 0.02
- acetoxy  1.68 ± 0.03  -1.35 ± 0.03
- 2-oxopropyl  1.68 ± 0.03  -1.35 ± 0.03
- acetamido  1.71 ± 0.03  -1.36 ± 0.03
- 2-hydroxyethyl  1.74 ± 0.03  -1.34 ± 0.02
- amino  1.76 ± 0.02  -1.22 ± 0.02
- H  1.80 ± 0.02  -1.11 ± 0.02